Isomers, calculated energies in kcal/mol (gas phase, no zero-point energy; best shapes found; ±0.6 kcal/mol)

F[C@H]1CC[C@H]2CCCS[C@@H]21  0.0
C[C@H]1C[C@@H]2CC[C@H](F)[C@H]2S1  6.1
C[C@H](S)C[C@H]1C=C(F)CC1  18.1
C=CC[C@@H]1CC[C@H](F)[C@H]1S  19.5

---

CP1OCC2(CC2)C1=N  0.0
C/P=C(/N)C1(C=O)CC1  15.9
CPC(=N)C1(C=O)CC1  16.4
CP1C(=N)C2(CC2)C1O  22.4
C=[PH2]C(=N)C1(C=O)CC1  55.0

---

COC1COC=[NH+][BH-]1C  0.0
CO[C@H]1CO[C@@H](N)B1C  17.3
COC(CO)B(C)C=N  24.6

---

NCNCC(=O)O  0.0
OC1(O)CNCN1  8.7
NCNC=C(O)O  23.9

---

CCCC1OCOPO1  0.0
CCCC(=O)OCOP  7.2
CCCC1(O)OCOP1  10.8
CCCC(=O)POCO  12.8
CC/C=C(/O)OCOP  35.8

---

O=C(O)CNBr  0.0
OC(O)=CNBr  19.5
OC1(O)CN1Br  36.0

---

CC1CNC/C1=N/O  0.0
CC1CNC=C1NO  11.9
C=[NH+][CH-]/C(=C/C)NO  50.1

---

CC1(O)CN[Si](C)(C)O1  0.0
C[Si](C)(C)NCC(=O)O  16.5
C[Si](C)(C)NC=C(O)O  41.9
C[Si](C)(C)N[C@H]1O[C@H]1O  50.9
C[Si](C)(C)N1CC1(O)O  51.8

---

O=CC1=C(Br)[C@H](F)[C@H](F)N1  0.0
F/C=C(\Br)C1=COC(F)N1  9.4
O=CC(/N=C\F)=C(\Br)CF  14.3
O=CC(/N=C\F)/C(Br)=C/F  18.8
F[C@H]1C(Br)=C2N[C@@H](F)O[C@@H]21  27.2

---

CCC1=PCCO1  0.0
CCC(=O)P1CC1  2.5
C=CPC(=O)CC  9.2
C=C/P=C(\O)CC  13.0
C/C=C(/O)P1CC1  14.2